[1,2] shift of a group, calculated barrier and reaction energy (electronic energies, gas phase; closed-shell steps only)

barrier, reaction energy in kcal/mol
- OB1OOC1(F)Cl → O[B-]1(Cl)O[O+]=C1F: 19.1 ± 0.5, 6.1 ± 0.5
- O=C1CONPN1 → N=[PH]1NC(=O)CO1: 38.5 ± 2.1, -56.4 ± 0.5
- C[Si]1(O)CCC[SiH2]1 → C[Si-]1CCC[SiH2][OH+]1: 45.9 ± 0.5, 36.1 ± 0.5
- C=C(PN(C)O)C(C)(C)O → C=C([PH](O)=NC)C(C)(C)O: 49.2 ± 2.1, -48.3 ± 0.7
- CC(ON)N1CCCC1 → CC([NH2+][O-])N1CCCC1: 51.4 ± 0.6, 16.6 ± 0.6
- O=[N+]([O-])C(O)COP(=O)(O)O → O=NOC(O)COP(=O)(O)O: 53.4 ± 0.8, -1.3 ± 0.8
- Cn1[c-][n+](C)cc1O → Cc1ncc(O)n1C: 55.2 ± 0.6, -34.2 ± 0.6
- CCP(Cl)SN → CCP(N)(=S)Cl: 57.2 ± 2.1, -36.0 ± 0.4
- C[C@H]1SN[C@@H](C)S1 → C[CH-][S+]1NC(C)S1: 59.3 ± 0.5, 42.2 ± 0.5
- NCC(O)PCl → NCC=[PH](O)Cl: 68.7 ± 0.5, 6.8 ± 0.4
- O=C1CONPN1 → O=C1C[NH+]([O-])PN1: 78.5 ± 0.5, 18.9 ± 0.5